Lowest calculated barriers found (gas phase, electronic energies; reactants and products apart; closed-shell steps only)

# N#C[C@]1(F)OC[C@@H]1N
→ N=C=C(F)OCC=N: barrier 66.2 ± 0.6 kcal/mol, ΔE 36.4 ± 0.6 kcal/mol
→ N=C=C(F)C(N)C=O: barrier 88.0 ± 0.6 kcal/mol, ΔE 19.6 ± 0.6 kcal/mol
→ COC(F)(C#N)C=N: barrier 99.7 ± 0.6 kcal/mol, ΔE 1.7 ± 0.6 kcal/mol


# CC[C@H](C1=N[C@@H]1C)[C@H](C)N
→ CC[C@H]([C@@H](C)C#N)[C@H](C)N: barrier 57.0 ± 2.1 kcal/mol, ΔE -35.5 ± 0.7 kcal/mol
→ C=C.CC[C@H](C#N)[C@H](C)N: barrier 72.7 ± 0.8 kcal/mol, ΔE -12.5 ± 0.7 kcal/mol  (loss of ethylene)
→ C.CC/C(=C/N)C1=NC1C: barrier 93.7 ± 0.7 kcal/mol, ΔE 7.3 ± 0.7 kcal/mol  (loss of methane)
→ CC=N.CCCC1=NC1C: barrier 97.1 ± 0.7 kcal/mol, ΔE 18.2 ± 0.7 kcal/mol
→ C.CC/C(=C1C=N\1)C(C)N: barrier 100.7 ± 0.7 kcal/mol, ΔE 35.3 ± 0.7 kcal/mol  (loss of methane)


# CCC(F)/C(Cl)=C\F
→ C=C.F/C=C(\Cl)CF: barrier 62.6 ± 0.6 kcal/mol, ΔE 29.6 ± 0.6 kcal/mol  (loss of ethylene)
→ C/C=C/C(Cl)=C\F.F: barrier 63.2 ± 0.6 kcal/mol, ΔE 8.4 ± 0.6 kcal/mol  (loss of hydrogen fluoride)
→ C=C.F/C=C(/Cl)CF: barrier 64.6 ± 0.6 kcal/mol, ΔE 30.5 ± 0.6 kcal/mol  (loss of ethylene)
→ C/C=C\C(Cl)=C/F.F: barrier 66.6 ± 0.6 kcal/mol, ΔE 13.0 ± 0.6 kcal/mol  (loss of hydrogen fluoride)
→ CC/C=C(/Cl)C(F)F: barrier 70.9 ± 0.6 kcal/mol, ΔE -5.6 ± 0.6 kcal/mol  ([1,3] shift of a group)
→ CCC(F)=C=CF.Cl: barrier 83.9 ± 0.6 kcal/mol, ΔE 30.7 ± 0.6 kcal/mol  (loss of hydrogen chloride)
→ F.FC1CCC=C1Cl: barrier 93.1 ± 0.6 kcal/mol, ΔE -8.1 ± 0.6 kcal/mol  (loss of hydrogen fluoride)
→ CC(CF)/C(Cl)=C\F: barrier 94.4 ± 0.6 kcal/mol, ΔE 0.3 ± 0.6 kcal/mol
→ CCC(F)/C(F)=C\Cl: barrier 94.6 ± 0.6 kcal/mol, ΔE 0.1 ± 0.6 kcal/mol


# CCC(N)(N)SC=O
→ CCC(=N)N.OC=S: barrier 6.4 ± 0.6 kcal/mol, ΔE 12.4 ± 0.6 kcal/mol
→ CCC(N)=S.NC=O: barrier 30.5 ± 0.6 kcal/mol, ΔE -4.4 ± 0.6 kcal/mol


# C[C@H]1C(=O)[C@@H](C)C1(C)C
→ CC=C(C)C.CC=C=O: barrier 45.0 ± 0.4 kcal/mol, ΔE 28.7 ± 0.4 kcal/mol  (retro-[2+2] cycloaddition)
→ C[C@H]1C(C)(C)[C@]1(C)C=O: barrier 74.3 ± 0.4 kcal/mol, ΔE 9.5 ± 0.4 kcal/mol
→ C=CC(C)(C)C(C)C=O: barrier 78.3 ± 0.4 kcal/mol, ΔE 9.3 ± 0.4 kcal/mol
→ CC1=C(O)C(C)C1(C)C: barrier 79.7 ± 0.4 kcal/mol, ΔE 13.3 ± 0.4 kcal/mol


# CC1=C(C#N)N1.O=C1CN=C1P
→ CC1(N2CC([O-])=C2P)[NH+]=C1C#N: barrier 10.5 ± 0.9 kcal/mol, ΔE -14.1 ± 2.2 kcal/mol  (addition)
→ CC1([PH2+]C2=NCC2=O)N[C-]1C#N: barrier 17.8 ± 0.8 kcal/mol, ΔE 6.4 ± 0.8 kcal/mol  (addition)
→ CC1=C(C(=N)N2CC(=O)C2=P)N1: barrier 25.8 ± 0.9 kcal/mol, ΔE -22.1 ± 0.8 kcal/mol  (addition)
→ CC1=C(C(=N)C2(P)N=CC2=O)N1: barrier 40.4 ± 0.8 kcal/mol, ΔE -11.3 ± 0.8 kcal/mol  (addition)
→ CC1=C(C(=N)PC2=NCC2=O)N1: barrier 45.7 ± 0.9 kcal/mol, ΔE -12.1 ± 0.8 kcal/mol  (addition)


# CCC(=C=C(C)C)C(Br)CC
→ Br.C/C=C\C(=C=C(C)C)CC: barrier 45.2 ± 0.8 kcal/mol, ΔE 21.7 ± 0.8 kcal/mol  (loss of hydrogen bromide)
→ C=C.CC/C(C=C(C)C)=C\Br: barrier 56.7 ± 0.8 kcal/mol, ΔE 18.6 ± 0.8 kcal/mol  (loss of ethylene)
→ C=C.CCC(Br)C#CC(C)C: barrier 60.4 ± 0.8 kcal/mol, ΔE 31.7 ± 0.8 kcal/mol  (loss of ethylene)
→ CCC1=C(C(C)C)C1(Br)CC: barrier 102.3 ± 0.8 kcal/mol, ΔE 11.7 ± 0.8 kcal/mol


# N/C=C1/OCCC1N
→ N.N=CC1=CCCO1: barrier 43.9 ± 0.6 kcal/mol, ΔE 8.9 ± 0.6 kcal/mol  (loss of ammonia)
→ NC(N)C1=CCCO1: barrier 68.4 ± 2.1 kcal/mol, ΔE -1.8 ± 0.6 kcal/mol  ([1,3] shift of a group)
→ N=C[C@H]1OCC[C@@H]1N: barrier 69.4 ± 0.6 kcal/mol, ΔE 0.2 ± 0.6 kcal/mol  ([1,3] hydrogen shift)
→ N=C[C@H]1OCC[C@H]1N: barrier 70.1 ± 0.6 kcal/mol, ΔE 1.1 ± 0.6 kcal/mol  ([1,3] hydrogen shift)
→ N.N/C=C1\C=CCO1: barrier 71.7 ± 0.6 kcal/mol, ΔE 13.3 ± 0.6 kcal/mol  (loss of ammonia)
→ NC#CC(N)CCO: barrier 81.3 ± 0.6 kcal/mol, ΔE 24.9 ± 0.6 kcal/mol
→ CCO/C(C=N)=C/N: barrier 99.5 ± 0.6 kcal/mol, ΔE 6.7 ± 0.6 kcal/mol